Calculated reactions, lowest barriers found (gas phase, no zero-point energy; products apart; closed-shell steps only)

reaction, barrier, reaction energy (kcal/mol)
CCC1(Cl)ONP1C>>CCC(=O)Cl.CP=N,35.5 ± 2.1,-31.0 ± 0.6
CCC1(Cl)ONP1C>>C/C=C1/ONP1C.Cl,37.1 ± 0.6,19.1 ± 0.6
CCC1(Cl)ONP1C>>CC/C(Cl)=P(\C)=[NH+]\[O-],43.2 ± 2.1,28.2 ± 2.1
CCC1(Cl)ONP1C>>CC/C(Cl)=P(/C)=[NH+]\[O-],47.6 ± 2.1,28.9 ± 2.1
CCC1(Cl)ONP1C>>CC/C(Cl)=P(\C)=[NH+]/[O-],48.1 ± 2.1,28.3 ± 2.1
CCC1(Cl)ONP1C>>C=PC(Cl)(CC)ON,54.2 ± 0.6,13.3 ± 0.6
C=C1CSC(C(=C)N)C1>>C=C(C=S)C/C=C(\C)N,45.5 ± 0.6,12.9 ± 0.7
C=C1CSC(C(=C)N)C1>>C=C1CSC(C(C)=N)C1,66.1 ± 0.6,-2.3 ± 0.6
C=C1CSC(C(=C)N)C1>>C=C(C)CC(=S)C(=C)N,70.8 ± 2.1,10.9 ± 0.6
C=C1CSC(C(=C)N)C1>>C=C1NC[C@H]2CS[C@H]1C2,107.7 ± 0.6,68.0 ± 0.7
C=C(SC(=S)S)/C(=N/N)OC>>C=C(SC(=S)[S-])/C(=[NH+]/N)OC,10.5 ± 0.8,10.1 ± 0.8
C=C(SC(=S)S)/C(=N/N)OC>>C=C(S)/C(=N/N)OC.S=C=S,34.0 ± 0.8,-5.8 ± 0.8
C=C(SC(=S)S)/C(=N/N)OC>>CO/C(=N\N)C1CSC(=S)S1,53.1 ± 0.8,-21.8 ± 0.8
C=C(SC(=S)S)/C(=N/N)OC>>C=C=C(OC)N(N)SC(=S)S,53.2 ± 0.8,37.7 ± 0.8
C=C(SC(=S)S)/C(=N/N)OC>>C=O.CC(=C=NN)SC(=S)S,60.2 ± 0.8,26.6 ± 0.8
C=CC1=C=NC(NC)SC1>>C=CC#C/N=C/NC.C=S,25.4 ± 0.7,20.8 ± 0.7
C=CC1=C=NC(NC)SC1>>C=CC(=C=N/C=N\C)CS,33.1 ± 0.7,-8.2 ± 0.7
C[C@H](S)[C@@H](Cl)C[Si@@H](O)N=S>>C[C@@H]1SSN[Si@H](O)C[C@@H]1Cl,15.8 ± 2.1,-46.4 ± 2.1
C[C@H](S)[C@@H](Cl)C[Si@@H](O)N=S>>C[C@H](S)[C@@H](Cl)C/[Si](O)=N\S,45.3 ± 2.1,-3.6 ± 2.1
C[C@H](S)[C@@H](Cl)C[Si@@H](O)N=S>>C[C@H](S)/C=C/[Si@@H](O)N=S.Cl,52.2 ± 2.1,20.1 ± 2.1
ClC1COCCOC1>>C1=COCCOC1.Cl,64.3 ± 0.6,15.5 ± 0.6
ClC1COCCOC1>>C=C(Cl)COCCO,72.5 ± 0.6,7.4 ± 0.6
ClC1COCCOC1>>C=COCC(Cl)CO,75.7 ± 0.6,5.2 ± 0.6
ClC1COCCOC1>>C1COCO1.C=CCl,93.6 ± 0.7,22.6 ± 0.6
ClC1COCCOC1>>C[C@@H]1OC[C@@H](Cl)CO1,95.9 ± 0.6,-15.5 ± 0.6
C=CC(C)C(=N)OCC>>C=C.C=CC(C)C(N)=O,60.8 ± 0.6,6.1 ± 0.6
C=CC(C)C(=N)OCC>>C=CC(C)C#N.CCO,65.9 ± 0.6,12.8 ± 0.6
C=CC(C)C(=N)OCC>>C=CC(C)C(=O)NCC,76.0 ± 0.6,-15.7 ± 0.6
C=CC(C)C(=N)OCC>>C=CC(C)=C=N.CCO,80.7 ± 0.6,34.2 ± 0.6
C=CC(C)C(=N)OCC>>CCOC1=NCCC1C,92.5 ± 0.7,-13.8 ± 0.6
C=CC(C)C(=N)OCC>>C=CCC.CCOC#N,106.0 ± 0.6,27.7 ± 0.6
CC(C)(C#N)C(C)(N)CBr>>CC(=N)CBr.CC(C)=C=N,53.7 ± 0.7,43.8 ± 0.7
CC(C)(C#N)C(C)(N)CBr>>CC(C)(C#N)C(C)([NH3+])[CH-]Br,70.2 ± 0.7,63.3 ± 0.7
CC(C)(C#N)C(C)(N)CBr>>CC1(CBr)NC(=N)C1(C)C,87.4 ± 0.7,10.8 ± 0.7
CC(C)(C#N)C(C)(N)CBr>>CC(=N)CBr.CC(C)C#N,93.7 ± 0.7,16.9 ± 0.7
CC(C)(C#N)C(C)(N)CBr>>CC1(C)[C]NCC1(N)CBr,94.5 ± 0.7,38.9 ± 0.7
CC(C)(C#N)C(C)(N)CBr>>CC1(C)C(=N)[C@H](Br)[C@]1(C)N,99.0 ± 0.8,17.0 ± 0.7
CC(C)(C#N)C(C)(N)CBr>>C[C@@](N)(CBr)[C@@]1(C)CC1=N,113.2 ± 0.7,37.6 ± 0.7